Calculated reactions (gas phase, no zero-point energy; closed-shell steps only)

C/C=N/C1(F)CO1
* CC1N=C(F)CO1, barrier 37 ± 1 kcal/mol  ([1,3] shift of a group)
* CC/N=C(/F)C=O, barrier 50 ± 1 kcal/mol
* CC1COC(F)=N1, barrier 54 ± 1 kcal/mol  ([1,3] shift of a group)
* C/C=N/C(F)C=O, barrier 56 ± 2 kcal/mol
* C/C=N/C(=O)CF, barrier 59 ± 1 kcal/mol


C1CS[SiH2]CO1
* C=CS[SiH2]CO, barrier 71 ± 1 kcal/mol
* C=COC[SiH2]S, barrier 75 ± 2 kcal/mol
* CC1OC[SiH2]S1, barrier 80 ± 1 kcal/mol
* C1S[Si@H]2CO[C@@H]12.[H][H], barrier 87 ± 1 kcal/mol  (loss of hydrogen)


C/C=C(\O)C(C)(O)O
* C/C=C(\O)C(C)=O.O, barrier 40 ± 1 kcal/mol  (loss of water)
* C=CC(=O)C(C)(O)O.[H][H], barrier 65 ± 1 kcal/mol  (loss of hydrogen)
* CCC(=O)C(C)(O)O, barrier 66 ± 1 kcal/mol  ([1,3] hydrogen shift)
* C=C(O)/C(O)=C/C.O, barrier 70 ± 1 kcal/mol  (loss of water)
* C/C=C\O.CC(=O)O, barrier 78 ± 1 kcal/mol  (loss of acetic acid)
* C.C/C=C(\O)C(=O)O, barrier 82 ± 1 kcal/mol  (loss of methane)


C=C(F)C1CC1
* C=CCC(=C)F, barrier 64 ± 2 kcal/mol
* C=C(F)/C=C/C, barrier 64 ± 2 kcal/mol
* C=C/C=C(\C)F, barrier 65 ± 2 kcal/mol
* C=C(C)C(=C)F, barrier 73 ± 2 kcal/mol
* C#CC1CC1.F, barrier 74 ± 1 kcal/mol  (loss of hydrogen fluoride)
* F[C@]12CC[C@H]1C2, barrier 76 ± 2 kcal/mol
* C=C=C1CC1.F, barrier 83 ± 1 kcal/mol  (loss of hydrogen fluoride)
* C=C=CCCF, barrier 83 ± 1 kcal/mol
* C[C@]1(F)[C@H]2C[C@H]21, barrier 91 ± 1 kcal/mol


CS(=O)/C=C/C=C\N
* CS(=O)C/C=C\C=N, barrier 30 ± 1 kcal/mol  ([1,5] hydrogen shift)
* [CH2-][S+](O)/C=C/C=C\N, barrier 51 ± 1 kcal/mol  ([1,3] hydrogen shift)
* C[S+](O)/[C-]=C/C=C\N, barrier 53 ± 1 kcal/mol  ([1,3] hydrogen shift)
* C[S+](O)/C=C/[C-]=C\N, barrier 76 ± 1 kcal/mol  ([1,5] hydrogen shift)


N/C=C/C=C/C(F)F
* N[C@H]1C=C[C@@H]1C(F)F, barrier 39 ± 1 kcal/mol  (ring closure (ring of 4))
* N=CC/C=C/C(F)F, barrier 67 ± 1 kcal/mol  ([1,3] hydrogen shift)
* NC/C=C\C=C(F)F, barrier 77 ± 1 kcal/mol  ([1,5] hydrogen shift)
* NC/C=C/C=C(F)F, barrier 102 ± 1 kcal/mol  ([1,5] hydrogen shift)


CCC(/C=C/CN)[SiH2]O
* CC[C@H]1C[C@H](CN)O[SiH2]1, barrier 72 ± 1 kcal/mol
* C=CC(CC)[SiH2]O.C=N, barrier 79 ± 2 kcal/mol


CCC(N)(O)N(C)C(C)(C)Br
* Br.CCC(N)=O.CN=C(C)C, barrier 30 ± 1 kcal/mol


CC(C)(C)/C=C(\c1cccs1)C1CC1
* CC(C)(C)[C@H]1C(C2CC2)=C2SC=C[C@H]21, barrier 54 ± 1 kcal/mol  (ring closure (ring of 4))
* C=C/C=C(\CC(C)(C)C)c1cccs1, barrier 57 ± 2 kcal/mol


COC(C)(OC)SN
* C=C(OC)OC.NS, barrier 48 ± 1 kcal/mol
* C=C(OC)SN.CO, barrier 64 ± 1 kcal/mol  (loss of methanol)
* COC(C)=O.CSN, barrier 69 ± 1 kcal/mol
* C=O.COC(C)SN, barrier 77 ± 1 kcal/mol  (loss of formaldehyde)


O=C(F)N1C(=O)CSN1S
* O=C(CSN=S)/N=C(/O)F, barrier 41 ± 1 kcal/mol
* O=C(F)N(N=S)C(=O)CS, barrier 49 ± 1 kcal/mol
* O=C1CSN2SC(O)(F)N12, barrier 50 ± 1 kcal/mol
* O=C(F)NN1SCC(=O)S1, barrier 52 ± 1 kcal/mol
* O=C(CSC(=O)F)/N=N\S, barrier 56 ± 1 kcal/mol


COC[C@H]1C[Si@@H]1C
* C=CC[SiH](C)OC, barrier 27 ± 1 kcal/mol
* COC/C(C)=[SiH]\C, barrier 70 ± 2 kcal/mol